Easiest reactions found, calculated (electronic energies, gas phase; reactants and products apart; closed-shell steps only)

reaction, reaction energy, barrier (kcal/mol)
CCOC(C)(C=N)CC(C)C>>C=C.CC(C)CC(C)(O)C=N  13.4 ± 0.8  70.6 ± 0.8
CCOC(C)(C=N)CC(C)C>>CC(=C=N)CC(C)C.CCO  20.9 ± 0.8  82.0 ± 0.8
CCOC(C)(C=N)CC(C)C>>C#N.CCOC(C)CC(C)C  8.4 ± 0.8  98.1 ± 0.8
C=C(O[C@@H](C)P)[C@@H](C)CC>>CC=P.CCC(C)C(C)=O  1.5 ± 0.7  40.2 ± 0.7
C=C(O[C@@H](C)P)[C@@H](C)CC>>C=CP.CCC(C)C(C)=O  4.2 ± 0.7  45.7 ± 0.7
C=C(O[C@@H](C)P)[C@@H](C)CC>>CC[C@H](C)[C@@]1(C)O[C@@H](C)P1  -5.3 ± 0.7  48.7 ± 2.1
C=C(O[C@@H](C)P)[C@@H](C)CC>>C=C(O)C(C)CC.CC=P  12.6 ± 0.7  57.6 ± 0.7
C=C(O[C@@H](C)P)[C@@H](C)CC>>C=C(O)C(C)CC.C=CP  15.3 ± 0.7  70.5 ± 0.7
C/C=C(/C)C(N)C=S>>C/C(=C\N)C(C)C=S  -3.6 ± 0.6  42.3 ± 0.6
C/C=C(/C)C(N)C=S>>C=C=CC.N/C=C\S  31.8 ± 0.6  55.2 ± 0.6
C/C=C(/C)C(N)C=S>>C/C=C(C)\C(N)=C/S  -5.4 ± 0.6  59.8 ± 0.6
C/C=C(/C)C(N)C=S>>CC[C@@]1(C)N[C@@H]1C=S  6.3 ± 0.6  79.1 ± 0.6
CSC1=CC=CCO1>>C=C/C=C\C(=O)SC  -8.4 ± 0.6  19.1 ± 0.6
CSC1=CC=CCO1>>CSC1C=CC=CO1  -0.1 ± 0.6  48.1 ± 0.6
CSC1=CC=CCO1>>CS[C@@]12C[C@@H]1C=CO2  12.2 ± 0.6  52.8 ± 0.6
CSC1=CC=CCO1>>C1=CC2(CS2)OCC1  -1.5 ± 0.6  70.3 ± 0.6
COC(C)CP.CPN(C)C=O>>CO[C@@H](C)CP[C@H](O)N(C)PC  3.6 ± 0.8  53.6 ± 0.8
COC(C)CP.CPN(C)C=O>>COC(C)CPOCN(C)PC  -6.3 ± 0.8  68.9 ± 0.8
COC(C)CP.CPN(C)C=O>>CNPC.CO[C@@H](C)[C@H](P)C=O  12.9 ± 0.8  73.3 ± 0.8
C/C(O)=C(/C(C)C)C(F)(S)S>>C/C(O)=C(\C(=S)S)C(C)C.F  -3.4 ± 0.8  37.7 ± 0.8
C/C(O)=C(/C(C)C)C(F)(S)S>>C/C(O)=C(\C(F)=S)C(C)C.S  3.7 ± 0.8  40.7 ± 0.8
C/C(O)=C(/C(C)C)C(F)(S)S>>C=C(O)/C(=C(/F)S)C(C)C.S  16.1 ± 0.8  44.9 ± 0.8
C/C(O)=C(/C(C)C)C(F)(S)S>>C=C(O)C(C(C)C)C(F)(S)S  -0.2 ± 0.8  46.2 ± 0.8
C/C(O)=C(/C(C)C)C(F)(S)S>>CC(=O)C(C(C)C)C(F)(S)S  -10.6 ± 0.8  55.8 ± 0.8
C/C(O)=C(/C(C)C)C(F)(S)S>>C.C/C=C(\C(C)=O)C(F)(S)S  6.7 ± 0.8  60.7 ± 0.8
N#CN1[C@@H]2C(=C=C=O)[C@@H]21>>N#C/N=C\C=C=C=C=O  -52.8 ± 0.6  23.9 ± 0.6
N#CN1[C@@H]2C(=C=C=O)[C@@H]21>>N#C/N=C/C=C=C=C=O  -52.3 ± 0.6  26.6 ± 2.1
N=C1COCC1C=O>>N#CCOC/C=C/O  11.2 ± 0.6  34.8 ± 0.6
N=C1COCC1C=O>>N=C1COC/C1=C/O  -3.2 ± 0.6  65.1 ± 0.6
N=C1COCC1C=O>>NC1=COCC1C=O  2.8 ± 0.6  77.4 ± 0.6
N=C1COCC1C=O>>O[C@@H]1N=C2COC[C@@H]21  30.5 ± 0.6  78.7 ± 0.6